Calculated start, saddle point and product (gas phase, no zero-point energy; ±0.7 kcal/mol)

CO[C@@H]1OC(C)(C)[C@]1(N)F → COC1OC(C)(C)C1=N.F (loss of hydrogen fluoride)

Reactant (Å):
C 2.732 0.399 -1.311
O 1.845 0.873 -0.315
C 0.519 0.762 -0.705
O -0.314 1.431 0.214
C -0.810 0.185 0.803
C -0.146 -0.065 2.137
C -2.315 0.197 0.892
C -0.165 -0.582 -0.374
N -1.053 -1.019 -1.375
F 0.716 -1.581 0.024
H 2.595 -0.669 -1.491
H 2.590 0.945 -2.248
H 3.738 0.572 -0.945
H 0.385 1.120 -1.732
H 0.935 -0.034 2.039
H -0.460 0.709 2.836
H -0.439 -1.037 2.533
H -2.759 0.422 -0.073
H -2.624 0.954 1.611
H -2.682 -0.769 1.243
H -0.554 -1.328 -2.198
H -1.647 -1.770 -1.050

Transition state (Å), 48.7 kcal/mol above it:
C 2.778 0.537 -1.200
O 1.757 0.823 -0.241
C 0.489 0.754 -0.729
O -0.396 1.456 0.166
C -0.907 0.225 0.785
C -0.159 -0.109 2.059
C -2.404 0.266 0.955
C -0.383 -0.466 -0.442
N -1.021 -1.267 -1.230
F 1.221 -1.820 -1.051
H 2.749 -0.518 -1.458
H 2.638 1.160 -2.087
H 3.713 0.805 -0.720
H 0.420 1.115 -1.759
H 0.910 -0.157 1.875
H -0.365 0.668 2.795
H -0.499 -1.068 2.452
H -2.896 0.545 0.027
H -2.656 1.000 1.720
H -2.775 -0.703 1.291
H -0.324 -1.744 -1.831
H -1.804 -1.786 -0.862

Product (Å), at 5.0 kcal/mol:
C 2.639 0.471 -1.325
O 1.800 0.832 -0.231
C 0.457 0.836 -0.569
O -0.289 1.547 0.411
C -0.959 0.352 0.925
C -0.459 0.001 2.310
C -2.461 0.481 0.842
C -0.304 -0.426 -0.199
N -0.345 -1.587 -0.691
F 1.074 -2.234 -2.808
H 2.442 -0.544 -1.668
H 2.497 1.165 -2.156
H 3.658 0.544 -0.962
H 0.307 1.227 -1.580
H 0.627 -0.055 2.318
H -0.777 0.771 3.013
H -0.872 -0.955 2.630
H -2.772 0.747 -0.166
H -2.797 1.256 1.529
H -2.938 -0.457 1.126
H 0.535 -2.053 -2.050
H -0.976 -2.203 -0.182

Bond lengths, start to saddle to product (Å; atoms in order): C8-F10 1.39, 2.19, 3.46; N9-H21 1.01, 1.04, 1.68; F10-H21 2.57, 1.73, 0.95